Calculated reactions, lowest barriers found (gas phase, electronic energies; products apart; from a machine-learned potential)

Reactions of CCO/C(O)=C(\C)O
  C=C.CC(O)C(=O)O   barrier 35 ± 1 kcal/mol   ΔE -8 ± 1 kcal/mol
  CC(O)=C=O.CCO   barrier 47 ± 1 kcal/mol   ΔE 26 ± 1 kcal/mol
  CCOC(=O)C(C)O   barrier 56 ± 1 kcal/mol   ΔE -27 ± 1 kcal/mol
  CCC(C)(O)C(=O)O   barrier 68 ± 2 kcal/mol   ΔE -36 ± 1 kcal/mol
  C=C(O)C(=O)OCC.[H][H]   barrier 83 ± 1 kcal/mol   ΔE 5 ± 1 kcal/mol